Computed barriers and reaction energies (gas phase, electronic energies; relative to separate molecules; ±3 kJ/mol)

C[BH2:3].ClC/C=C/C[C:1]#[N:2] → C[BH:3]/[N:2]=[CH:1]\C/C=C/CCl (addition): broken B3-H4; formed C1-H4, N2-B3; energy change -159 kJ/mol, activation energy 26 kJ/mol

N#CC/[CH:1]=[CH:2]/CCl.[CH3:3][BH2:4] → N#CC[C@H:1]([C@@H:2](CCl)[BH2:4])[CH3:3] (two become one): broken C3-B4; formed C1-C3, C2-B4; energy change -92 kJ/mol, activation energy 66 kJ/mol